Lowest calculated barriers found (gas phase, electronic energies; from a machine-learned potential)

Start: CC1=C[C@H]2O[C@@H]1[C@@H]2C
* C[C@@H]1C=C[C@]2(C)O[C@H]12, barrier 31.1 ± 0.3 kcal/mol   ΔE -22.8 ± 0.3 kcal/mol
* CC1=C[C@H](C)[C@@H]2O[C@H]12, barrier 33.5 ± 2.0 kcal/mol   ΔE -21.3 ± 0.3 kcal/mol